[1,2] shift of a group, calculated (gas phase, electronic energies; closed-shell steps only)

(barrier, reaction energy; kcal/mol)
C/C(ON)=C(\N=S)SN>>CC(=C=[N+]([S-])SN)ON  40 ± 2  16 ± 2
C=C1CC(C)P(CCN)CO1>>C=C1CC(C)P(=C)(CCN)O1  61 ± 1  -2 ± 1
C[C@@]12CC[C@@H](OC1)SS2>>CC12CC[CH-][S+](OC1)S2  86 ± 2  42 ± 1
NN1[C@@H](F)C(=C=O)[C@@H]1N=O>>NN1C(F)C(=C=O)C=[N+]1[O-]  24 ± 2  -18 ± 1
CP(CP)C(C)(C)F>>CC(C)=P(C)(F)CP  57 ± 1  -1 ± 1
O=C[C@@H](O)[C@@H](O)[N+](=O)[O-]>>O=C[C@@H](O)[C@@H](O)ON=O  63 ± 1  0 ± 1